Loss of acetic acid: 7 computed examples (electronic energies, gas phase; products apart; closed-shell steps only; from a machine-learned potential)

(reaction energy, barrier; kJ/mol)
- C=C(O)OC(=N)C(C)Cl → CC(=O)O.CC(Cl)C#N: -61 ± 3, 124 ± 3
- C=C=CCOC(C)=O → C=C=C=C.CC(=O)O: +93 ± 1, 246 ± 1
- CSC=C=CCOC(C)=O → C=C=C=CSC.CC(=O)O: +82 ± 3, 253 ± 3
- CC(=O)OCC=C=CN → C=C=C=CN.CC(=O)O: +75 ± 3, 257 ± 3
- C=C=CCOC(C)=O → C#CC=C.CC(=O)O: +58 ± 1, 283 ± 1
- CC(=O)OC1=CC(C)(C)C1=N → CC(=O)O.CC1(C)C=C1C#N: +104 ± 3, 288 ± 3
- CCCC(N)C(C)(O)O → CC(=O)O.CCCCN: +11 ± 3, 348 ± 3